Computed reactions, easiest found (gas phase, electronic energies; products apart)

Start: C#CC(=O)[C@H](N)[C@](C)(Cl)SN
→ C#C[C@]1(O)NS[C@@](C)(Cl)[C@H]1N: barrier 34.9 ± 0.8 kcal/mol; reaction energy -3.6 ± 0.8 kcal/mol
→ C=C=C=O.CC(Cl)(C=N)SN: barrier 51.3 ± 0.8 kcal/mol; reaction energy 23.1 ± 0.8 kcal/mol
→ C#C/C(O)=C\N.C=C(Cl)SN: barrier 53.3 ± 0.8 kcal/mol; reaction energy 31.4 ± 0.8 kcal/mol
→ C#C[C@@]1(O)N[C@@H]1[C@](C)(Cl)SN: barrier 68.0 ± 2.1 kcal/mol; reaction energy 21.4 ± 0.8 kcal/mol
→ C=C1N[C@H]([C@](C)(Cl)SN)C1=O: barrier 68.3 ± 0.8 kcal/mol; reaction energy -13.6 ± 0.8 kcal/mol
→ C#C/C(O)=C(\N)C(C)(Cl)SN: barrier 68.4 ± 0.8 kcal/mol; reaction energy 6.5 ± 0.8 kcal/mol  ([1,3] hydrogen shift)
→ C[C@@](Cl)(SN)[C@H]1NC=CC1=O: barrier 80.3 ± 0.8 kcal/mol; reaction energy -40.9 ± 0.8 kcal/mol
Start: CC1(N)C/C(=C/Br)O1
→ CC(=N)C/C(O)=C/Br: barrier 23.3 ± 0.6 kcal/mol; reaction energy -9.1 ± 0.6 kcal/mol
→ CC(=N)CC(=O)CBr: barrier 23.4 ± 0.6 kcal/mol; reaction energy -16.4 ± 0.6 kcal/mol
→ CC(=[NH2+])C/C([O-])=C/Br: barrier 23.4 ± 0.6 kcal/mol; reaction energy 21.6 ± 0.6 kcal/mol  (ring opening)
→ C=C=CBr.CC(N)=O: barrier 51.5 ± 0.6 kcal/mol; reaction energy 11.6 ± 0.6 kcal/mol  (retro-[2+2] cycloaddition)